Loss of methanol, calculated barrier and reaction energy (gas phase, no zero-point energy; products apart; closed-shell steps only)

barrier, reaction energy in kJ/mol
- CC(=O)CO → C=C=O.CO: 391 ± 1, 134 ± 1
- COC/C=C/C(C)C → C=CC=C(C)C.CO: 347 ± 1, 43 ± 1
- C=C=C1CCC1(CC)OC → C=C=C1CC=C1CC.CO: 300 ± 2, 83 ± 2
- COC(=O)CC=O → CO.O=C=CC=O: 279 ± 1, 141 ± 1
- O=C(S)CO → CO.O=C=S: 303 ± 1, -19 ± 1
- COCCC(=O)C=O → C=CC(=O)C=O.CO: 233 ± 1, 68 ± 1
- C=CC(O)N(C)OC → C=CN(C)C=O.CO: 251 ± 2, -156 ± 2
- C=C=C1CCC1(CC)OC → C=C=C1CC/C1=C/C.CO: 299 ± 2, 73 ± 2
- CO[C@H](P)[C@@](O)(F)CO → CO.OCC(O)(F)C=P: 227 ± 3, 70 ± 3
- COC(CN)NO → CO.NC/C=N/O: 243 ± 2, 36 ± 2
- COC(=C=C(O)Cl)CN → CO.NCC#CC(=O)Cl: 166 ± 3, 23 ± 3
- COC/C=C/S(C)=O → C=C=CS(C)=O.CO: 330 ± 2, 122 ± 2